Lowest calculated barriers found (gas phase, no zero-point energy; reactants and products apart; closed-shell steps only; machine-learned potential, ±0.8 kcal/mol)

Reactions of C/C=C(\CF)C(C)(N)CNC
1. C=CC(=C)C(C)(N)CNC.F; barrier 66.2 kcal/mol, ΔE = +13.7 kcal/mol
2. C/C=C\CF.CNCC(C)=N; barrier 104.4 kcal/mol, ΔE = +18.9 kcal/mol
3. C/C=C(\CF)C(C)N.C=NC; barrier 105.3 kcal/mol, ΔE = +22.4 kcal/mol

---

Reactions of C=C(N)/C=N/N.N=C=C=CO
1. C=C(N)C(NN)C(=C=N)C=O; barrier 13.6 kcal/mol, ΔE = -30.9 kcal/mol
2. CC(N)(/C=N/N)/C(C#N)=C\O; barrier 15.0 kcal/mol, ΔE = -60.9 kcal/mol
3. C=C(N)[C@H](N=N)[C@@H](O)C=C=N; barrier 23.6 kcal/mol, ΔE = -21.6 kcal/mol

---

Reactions of CC[C@H]1B(C)[C@]1(C)C(C)C
1. CBC(CC)C(C)=C(C)C; barrier 13.4 kcal/mol, ΔE = -11.4 kcal/mol
2. C=C(C(C)C)C(BC)CC; barrier 15.9 kcal/mol, ΔE = -12.0 kcal/mol
3. CB=C(CC)C(C)C(C)C; barrier 45.1 kcal/mol, ΔE = +3.9 kcal/mol